Calculated start, saddle point and product (gas phase, no zero-point energy; ±0.6 kcal/mol)

CC(=C=C=O)CCP → CC1=CC(=O)PCC1

17
reactant, positions in Å
C -0.90 -1.09 -1.28
C -0.39 -0.79 0.09
C 0.29 -1.70 0.79
C 0.92 -1.85 1.92
O 1.53 -2.20 2.86
C -0.67 0.60 0.61
C -0.01 1.70 -0.23
P 1.84 1.68 -0.35
H -1.95 -0.82 -1.37
H -0.35 -0.50 -2.02
H -0.77 -2.14 -1.53
H -1.75 0.75 0.60
H -0.32 0.67 1.64
H -0.40 1.70 -1.25
H -0.28 2.67 0.20
H 1.98 0.35 -0.79
H 2.10 1.35 1.00

17
transition state, 34 kcal/mol above the reactant
C -1.05 -1.16 -1.22
C -0.48 -0.74 0.09
C 0.87 -1.12 0.37
C 1.30 -1.55 1.54
O 1.71 -2.03 2.52
C -0.81 0.58 0.62
C 0.06 1.67 -0.18
P 1.87 1.50 -0.29
H -2.09 -0.85 -1.32
H -0.48 -0.70 -2.04
H -0.98 -2.24 -1.36
H -1.86 0.85 0.49
H -0.54 0.68 1.67
H -0.33 1.74 -1.20
H -0.15 2.62 0.32
H 1.68 -0.51 -0.22
H 2.12 1.63 1.10

17
product, -39 kcal/mol relative to the reactant
C -1.36 -1.43 -0.94
C -0.31 -0.59 -0.28
C 0.95 -1.04 -0.15
C 2.01 -0.35 0.60
O 3.02 -0.95 0.94
C -0.78 0.74 0.25
C 0.27 1.84 0.19
P 1.86 1.45 1.05
H -2.19 -1.59 -0.25
H -1.77 -0.91 -1.81
H -0.97 -2.39 -1.25
H -1.67 1.04 -0.31
H -1.11 0.60 1.29
H 0.52 2.05 -0.85
H -0.12 2.77 0.62
H 1.22 -2.02 -0.53
H 1.31 1.16 2.32

Changing bonds at start, saddle and product (Å; atoms numbered as listed): P8–H16 1.41, 2.02, 3.86; C3–H16 3.09, 1.17, 1.08; C4–P8 4.31, 3.61, 1.87


CN(C=O)CC(N)=O → CN(C=O)CC(=N)O ([1,3] hydrogen shift)

16
reactant, positions in Å
C -0.27 0.36 -0.95
N 0.53 -0.58 -0.21
C -0.06 -1.67 0.33
O -1.25 -1.92 0.24
C 1.90 -0.23 0.10
C -0.93 1.39 -0.03
N -1.96 0.89 0.70
O -0.54 2.54 0.04
H -1.03 -0.19 -1.50
H 0.37 0.91 -1.64
H 0.65 -2.33 0.86
H 1.94 0.69 0.68
H 2.36 -1.03 0.67
H 2.47 -0.08 -0.83
H -2.14 -0.10 0.68
H -2.36 1.48 1.41

16
transition state, 49 kcal/mol above the reactant
C -0.30 0.31 -0.95
N 0.55 -0.63 -0.26
C -0.01 -1.76 0.23
O -1.19 -2.06 0.09
C 1.88 -0.21 0.13
C -1.04 1.18 0.03
N -2.00 0.85 0.83
O -0.75 2.42 0.23
H -1.02 -0.25 -1.55
H 0.31 0.93 -1.60
H 0.70 -2.40 0.76
H 1.84 0.68 0.76
H 2.36 -1.01 0.67
H 2.47 0.02 -0.76
H -2.39 -0.08 0.87
H -1.73 2.13 1.06

16
product, 15 kcal/mol relative to the reactant
C -0.38 0.28 -0.87
N 0.51 -0.65 -0.20
C 0.01 -1.85 0.18
O -1.13 -2.21 -0.02
C 1.82 -0.20 0.20
C -1.16 1.12 0.11
N -2.12 0.75 0.84
O -0.68 2.38 0.19
H -1.08 -0.30 -1.47
H 0.21 0.92 -1.53
H 0.76 -2.48 0.68
H 1.75 0.66 0.87
H 2.33 -1.00 0.72
H 2.41 0.08 -0.67
H -2.34 -0.23 0.66
H -1.23 2.83 0.85

Bond lengths, start to saddle to product (Å; atoms in order): N7–H16 1.00, 1.33, 2.27; O8–H16 2.52, 1.32, 0.97